Isomers, calculated energies in kcal/mol (electronic energies, gas phase; best shapes found; from a machine-learned potential, ±0.6 kcal/mol)

| isomer | energy |
|---|---|
| CC(C)(C)[O+]1CC[SiH2]1 | 0.0 |
| CC(C)(C)/[O+]=C/C[SiH3] | 19.3 |
| CC(C)(C)/[O+]=C\C[SiH3] | 23.9 |
| CC(C)(C)[O+]1CC1[SiH3] | 51.1 |
| CC(C)C[O+]1CC1[SiH3] | 58.6 |